Loss of formaldehyde, calculated barrier and reaction energy (gas phase, no zero-point energy; products apart; closed-shell steps only; machine-learned potential)

barrier, reaction energy in kJ/mol
C[C@H](C=O)[C@H](C)CN>>C=CC(C)CN.C=O  334 ± 2  133 ± 2
C=C1CNC(N)(F)ON1OC>>C=O.CC1=NOC(N)(F)NC1  107 ± 3  -133 ± 3
CC(ON)C(C)(C)C=O>>C=C(C)C(C)ON.C=O  330 ± 3  129 ± 3
CC1=C2C(=N)OC[SiH]12>>C=O.CC1=C2C(=N)[SiH]12  171 ± 2  122 ± 2
CCC1(Cl)OO1>>C=O.CC(=O)Cl  282 ± 4  -225 ± 2
CONC1=CC(=C=N)C=C=C1>>C=O.N=C=C1C=C=CC(=N)C1  131 ± 3  -73 ± 3
C=CC(CO)CC(=O)CC>>C=CCCC(=O)CC.C=O  398 ± 2  83 ± 2
CON(C#N)SCCN>>C=O.N=C=NSCCN  122 ± 3  -92 ± 3
OCCC1N=CCN1>>C=O.CC1N=CCN1  409 ± 2  88 ± 2